Easiest calculated reactions found for CP(C)C1CS1, by partner (electronic energies, gas phase; reactants and products apart; closed-shell steps only)

| partner | products | barrier (kcal/mol) | reaction energy (kcal/mol) |
|---|---|---|---|
| ozone | CP1(C)(C2CS2)OOO1 | -2.5 ± 0.7 | -61.3 ± 0.7 |
| hydroxylamine | CP(C)C([S-])C[NH2+]O | 43.0 ± 0.6 | 0.5 ± 0.6 |
| cyclopentadiene | CP(C)[C@@H]1C[C@@H]2C=C[C@@H](C2)S1 | 49.1 ± 0.8 | -30.2 ± 0.8 |
| silane | CP(C)CCS[SiH3] | 51.3 ± 2.1 | -40.2 ± 0.5 |
| hydrogen cyanide | CP(C)[C@@H]1S[C@H]1C=N | 91.6 ± 0.6 | -10.6 ± 0.6 |
| water | CO.CPC1CS1 | 96.5 ± 2.1 | 20.9 ± 0.5 |